Calculated start, saddle point and product (gas phase, electronic energies; ±0.5 kcal/mol)

N.[O-]/C(Cl)=C/Br → [Br-].[NH3+]/C=C(\[O-])Cl (substitution at carbon)

Start (Å)
C -0.925 0.283 -1.188
C 0.373 0.679 -1.072
O 1.391 0.036 -0.829
Cl 0.642 2.533 -1.308
Br -2.418 1.383 -1.566
H 0.931 -1.061 0.845
H -1.170 -0.761 -1.101
N 0.480 -1.432 1.683
H 0.934 -0.972 2.462
H -0.455 -1.042 1.650

Saddle point (Å), 49 kcal/mol above the start
C -0.696 0.275 -0.195
C 0.505 0.949 -0.572
O 1.649 0.734 -0.210
Cl 0.242 2.504 -1.463
Br -2.874 1.111 -1.536
H 1.167 -1.609 0.411
H -1.148 -0.526 -0.744
N 0.385 -1.227 0.923
H -0.194 -1.950 1.323
H 0.747 -0.616 1.639

Product (Å), -23 kcal/mol from the start
C -0.042 0.548 -0.426
C 1.210 1.057 -0.258
O 2.173 0.608 0.351
Cl 1.405 2.696 -1.112
Br -2.972 -2.259 0.433
H 0.330 -1.471 -0.159
H -0.871 0.970 -0.957
N -0.245 -0.736 0.247
H -1.240 -1.096 0.232
H 0.035 -0.673 1.224

Changing bonds at start, saddle and product (Å; atoms numbered as listed): C1–Br5 1.89, 2.69, 4.15; C1–N8 3.63, 2.16, 1.46